Calculated reaction energies (gas phase, electronic energies; products apart; ±0.4 kcal/mol)

Start: COC(Br)(CN)N(C)O
  COC(O)(CN)N(C)Br   reaction energy -19.1 kcal/mol
  C=NC(Br)(CN)OC.O   reaction energy -26.9 kcal/mol

Start: COC1=C(C)OCC1O
  COC1=CCOC1(C)O   reaction energy -9.3 kcal/mol
  COc1ccoc1C.O   reaction energy -3.7 kcal/mol
  CO[C@@]12O[C@@H]1CO[C@H]2C   reaction energy 9.3 kcal/mol
  CO/C(C(C)=O)=C(/C)O   reaction energy -13.1 kcal/mol